Calculated reactions, lowest barriers found (gas phase, no zero-point energy; relative to separate molecules; machine-learned potential, ±0.7 kcal/mol)

**C#C/C(S)=C(\N)C(=O)CS**
→ C#CC(=S)/C(N)=C(\O)CS: barrier 5.8 kcal/mol; ΔE = 2.0 kcal/mol  ([1,5] hydrogen shift)
→ C=C=C(S)C(=N)C(=O)CS: barrier 48.3 kcal/mol; ΔE = 2.8 kcal/mol  ([1,5] hydrogen shift)

**CC(=N)C#CBr.CC1CCP1O**
→ CC(=N)/C(=C\Br)OP1CCC1C: barrier 46.4 kcal/mol; ΔE = -31.4 kcal/mol  (addition)